Easiest reactions found, calculated (electronic energies, gas phase; reactants and products apart; closed-shell steps only; from a machine-learned potential)

product, barrier, reaction energy (kcal/mol)

Reactions of NPCSC=O
O=CNPCS	40.1 ± 0.4	-5.3 ± 0.4
OC1NPCS1	41.4 ± 0.5	-0.1 ± 0.4
NP1CSCO1	52.1 ± 0.5	-21.2 ± 0.4
NPCOC=S	57.3 ± 0.4	15.5 ± 0.4  ([1,3] shift of a group)
NCPSC=O	60.2 ± 0.5	3.4 ± 0.4


Reactions of C=C(S)C(C)CC(C)=O
C[C@@H]1C[C@](C)(O)CC1=S	32.4 ± 0.6	-8.6 ± 0.6
C[C@@H]1C[C@@](C)(O)CC1=S	33.2 ± 0.6	-9.4 ± 0.6
C=C(C)OC/C(S)=C/C	48.8 ± 0.6	19.3 ± 0.6  ([3,3] sigmatropic shift)
C=C1C[C@@H](C)[C@](C)(S)O1	51.9 ± 0.7	-0.6 ± 0.6
CC(=O)CC(C)C(C)=S	54.8 ± 0.6	-6.6 ± 0.6  ([1,3] hydrogen shift)
C[C@@H]1C[C@@H](C)C(=S)CO1	56.4 ± 0.7	1.0 ± 0.6
C=C(S)C(C)/C=C(\C)O	67.4 ± 0.6	11.2 ± 0.6  ([1,3] hydrogen shift)
C.C=C1SC(=O)CC1C	68.4 ± 0.6	-5.5 ± 0.6  (loss of methane)
C=C=S.CCCC(C)=O	75.5 ± 0.6	24.8 ± 0.6


Reactions of CC(CN)CC=O
C[C@@H]1CN[C@H](O)C1	32.2 ± 0.5	-5.2 ± 0.5
CC(C=N)CCO	48.6 ± 0.5	7.0 ± 0.5
C/C=C/N.C=CO	62.6 ± 0.5	28.8 ± 0.5
C=CCN.C=CO	62.6 ± 0.5	34.9 ± 0.5
CC(/C=C/O)CN	70.7 ± 0.5	9.9 ± 0.5  ([1,3] hydrogen shift)
CC(/C=C\O)CN	73.4 ± 0.5	4.3 ± 0.5  ([1,3] hydrogen shift)
CC(C)CNC=O	79.8 ± 0.5	-15.4 ± 0.5
C=N.CCCC=O	106.3 ± 0.5	23.3 ± 0.5


Reactions of CC(S)CC=O
C=CO.CC=S	42.9 ± 0.4	30.7 ± 0.4
C[C@@H]1C[C@@H](O)S1	46.2 ± 0.5	4.5 ± 0.4
CC(S)/C=C/O	69.3 ± 0.4	8.8 ± 0.4  ([1,3] hydrogen shift)
C=C(C)S.C=O	69.9 ± 0.4	29.1 ± 0.4  (loss of formaldehyde)
C=CCC=O.S	71.6 ± 0.4	22.9 ± 0.4  (loss of hydrogen sulfide)


Reactions of C=C1N2OC12C
C=C=NC(C)=O	4.6 ± 2.0	-80.1 ± 0.4


Reactions of O=CC[C@@H](C[C@@H]1CO1)C(F)(F)F
O=CCCC(CC=O)C(F)(F)F	61.7 ± 2.2	-20.5 ± 0.8
O=CCC(/C=C/CO)C(F)(F)F	63.3 ± 0.8	-8.1 ± 0.8
O/C=C/[C@@H](C[C@@H]1CO1)C(F)(F)F	70.0 ± 0.8	8.9 ± 0.8  ([1,3] hydrogen shift)


Reactions of C#CCC(CC=O)C(=O)O
C#CC[C@@H]1C[C@@H](O)OC1=O	45.8 ± 0.4	-4.5 ± 0.4
C#CCC1=C(O)OC(O)C1	52.3 ± 0.5	20.1 ± 0.4
C=C=C.O=C/C=C/C(=O)O	52.3 ± 0.4	23.5 ± 0.4
O=C(O)[C@@H]1C=C=C[C@@H](O)C1	55.4 ± 0.4	17.9 ± 0.4
O=C(O)C1C=C=COCC1	61.2 ± 0.5	15.4 ± 0.4
C=C=CO/C(O)=C/CC=O	62.9 ± 0.4	37.7 ± 0.4  ([3,3] sigmatropic shift)
C=C1CC(CC=O)C(=O)O1	69.5 ± 0.4	-22.0 ± 0.4


Reactions of CC(=O)OC(CC=O)CCC#N
CC(=O)O.N#CCC/C=C\C=O	43.0 ± 0.8	16.0 ± 0.8  (loss of acetic acid)
CC(=O)O.N#CC/C=C/CC=O	69.2 ± 0.8	18.1 ± 0.8  (loss of acetic acid)
CC(=O)OC1C=COC(=N)CC1	72.2 ± 0.9	10.8 ± 0.8
C=C=O.N#CCCC(O)CC=O	79.5 ± 0.8	37.3 ± 0.8  (loss of ketene)


Reactions of CC(CC=O)N(C)C
C=CN(C)C.C=CO	44.8 ± 0.6	26.9 ± 0.6
C/C=C/C=O.CNC	49.0 ± 0.6	14.9 ± 0.6  (loss of dimethylamine)
C=CCC=O.CNC	68.0 ± 0.6	21.4 ± 0.6  (loss of dimethylamine)
CC(/C=C\O)N(C)C	72.8 ± 0.6	7.2 ± 0.6  ([1,3] hydrogen shift)
C[C@@H]1C[C@H](O)CN1C	75.2 ± 0.6	-12.5 ± 0.6
CN(C)[C@H]1C[C@H](O)C1	89.0 ± 0.6	11.6 ± 0.6
C=C(C)N(C)C.[CH]O	90.7 ± 0.6	81.1 ± 0.6
C[C@@H]1C[C@@H](O)CN1C	92.4 ± 0.6	-10.7 ± 0.6
CC(C)N(C)CC=O	96.2 ± 0.6	-0.5 ± 0.6


Reactions of O=C1OCC2C(O)=C12
O=C1C2=C(O)OCC12	28.9 ± 0.3	4.0 ± 0.3  ([1,5] hydrogen shift)
O=C=C1C(=O)C1CO	45.6 ± 0.3	-4.3 ± 0.3
C=O.O=C=C1C=C1O	52.5 ± 0.4	52.1 ± 0.3  (retro-[4+2] cycloaddition)
O=C=C1CCOC1=O	53.5 ± 0.3	-57.7 ± 0.3
O=C=C1[C@@H](O)[C@@H]1C=O	59.9 ± 0.3	-9.0 ± 0.3


Reactions of C[Si](C)(C)C(CC=O)CCCO
C[Si](C)(C)C(/C=C/O)CCCO	69.9 ± 0.9	6.5 ± 0.8  ([1,3] hydrogen shift)
C=CCC(CC=O)[Si](C)(C)C.O	72.0 ± 0.8	11.3 ± 0.8  (loss of water)
CC(CCCOC=O)[Si](C)(C)C	73.7 ± 0.8	-13.6 ± 0.8


Reactions of C=C(Br)CSP.O=C=C=C=CS
O=C1C#C[C@@H](S)[C@@](Br)(CSP)C1	21.1 ± 0.8	-16.9 ± 0.9  ([4+2] cycloaddition)
CC(Br)(CSP)C(=C=C=O)C=S	21.4 ± 0.8	-33.5 ± 0.8  (addition)
O=C=C=C(C=S)CC(Br)CSP	27.6 ± 0.9	-34.5 ± 0.8  (addition)